Calculated barriers (gas phase, no zero-point energy; machine-learned potential)

{"reactant": "C=C=C1C(N)P1C", "reactions_kcal_mol": [{"product": "CC#CP(C)C=N", "barrier": 28.5, "error": 0.5}, {"product": "C=C/C(C=N)=P/C", "barrier": 30.8, "error": 2.1}, {"product": "C=PC(N)C#CC", "barrier": 42.9, "error": 0.5}]}

{"reactant": "C=C(O)C(O)OC", "reactions_kcal_mol": [{"product": "C=C(O)C=O.CO", "barrier": 41.7, "error": 0.3, "type": "loss of methanol"}, {"product": "CO[C@H]1O[C@@]1(C)O", "barrier": 47.8, "error": 0.3}, {"product": "C/C(O)=C/O.C=O", "barrier": 50.9, "error": 0.3, "type": "loss of formaldehyde"}, {"product": "COC(O)C(C)=O", "barrier": 63.0, "error": 0.3, "type": "[1,3] hydrogen shift"}]}